Calculated reactions, lowest barriers found (gas phase, electronic energies; reactants and products apart; machine-learned potential, ±0.7 kcal/mol)

Start: CN[C@H]1C[C@@H](C)C1=S

| product | barrier (kcal/mol) | reaction energy (kcal/mol) |
|---|---|---|
| C=N.CC1CC=C1S | 51.7 | +25.2 |
| CNC1CC(C)=C1S | 52.8 | +4.7 |


Start: CNBSC#N.FC(F)=S

| product | barrier (kcal/mol) | reaction energy (kcal/mol) |
|---|---|---|
| CNBSC(F)(F)N=C=S | 26.1 | -18.0 |
| CNB(SC#N)SC(F)F | 33.7 | -32.6 |
| CN(BSC#N)C(F)(F)S | 36.0 | -11.2 |
| CNBS/C(F)=N/C(F)=S | 57.9 | -10.0 |
| N#CSBNCC(F)(F)S | 67.4 | -20.3 |


Start: C=C(O[C@H](C)NO)[C@H](N)PN

| product | barrier (kcal/mol) | reaction energy (kcal/mol) |
|---|---|---|
| C/C=N\O.CC(=O)C(N)PN | 36.1 | -8.8 |
| C=C(OC(C)=N)C(N)PN.O | 63.7 | -35.4 |
| C[C@H](NO)O[C@]1(C)N[C@@H]1PN | 75.2 | +7.7 |